Loss of formaldehyde, calculated (gas phase, no zero-point energy; products apart, ions in contact; closed-shell steps only; machine-learned potential, ±0.6 kcal/mol)

reaction energy, barrier in kcal/mol
CCOCN(C)[SiH3] | C=O.CCN(C)[SiH3] | 16 | 74
C#CCOCC | C=C=CC.C=O | 8 | 93
C=CC1(CO)SC1(C)C | C/C=C1\SC1(C)C.C=O | 23 | 52
C=C1CSCC=C1NCO | C=C1CSCCC1=N.C=O | 19 | 37
OCC[S-] | C=O.C[S-] | 26 | 75
OCCC[S-] | C=O.CC[S-] | 17 | 73
CC(F)NC(=O)SCO | C=O.CC(F)NC(O)=S | 24 | 23
C/C(N)=C(/[SiH3])COCCl | C/C(N)=C(/[SiH3])CCl.C=O | 13 | 40
C=C1CSCC=C1NCO | C=C1CSCC=C1N.C=O | 17 | 45
COC=C=CC=N | C#CCC=N.C=O | 14 | 58